Easiest reactions found, calculated (gas phase, no zero-point energy; relative to separate molecules; closed-shell steps only; from a machine-learned potential)

**C=[O+][O-].CC=O**

| product | barrier (kJ/mol) | reaction energy (kJ/mol) | kind |
|---|---|---|---|
| CC1OCOO1 | -29 ± 1 | -228 ± 1 | [3+2] cycloaddition |
| C=COCOO | 28 ± 1 | -163 ± 1 | addition |
| CC1COOO1 | 67 ± 1 | -17 ± 1 | [3+2] cycloaddition |
| O=CCCOO | 84 ± 1 | -213 ± 1 | addition |


**CN(C)C.O=CCC(F)F**

| product | barrier (kJ/mol) | reaction energy (kJ/mol) | kind |
|---|---|---|---|
| COC(CC(F)F)N(C)C | 254 ± 3 | -41 ± 3 |  |